[1,3] hydrogen shift: 17 computed examples (gas phase, electronic energies; closed-shell steps only)

reaction energy, barrier in kJ/mol
CC(C=O)C(=O)[O-] → C/C(=C\[O-])C(=O)O: 8 ± 1, 162 ± 1
O=CC(Cc1ccc(F)cc1)C(=O)[O-] → O=C(O)/C(=C/[O-])Cc1ccc(F)cc1: 0 ± 4, 165 ± 4
NNC1=C([O-])[NH2+]N=C1 → NNc1cn[nH]c1O: -111 ± 2, 175 ± 2
CP(C)CC(C(=O)[O-])C(F)(F)F → CP(C)C/C(=C(\[O-])O)C(F)(F)F: 66 ± 4, 196 ± 4
CC(C(=O)[O-])[Si](C)(C)C → C/C(=C(\[O-])O)[Si](C)(C)C: 70 ± 3, 201 ± 3
CC(C(=O)[O-])P(C)C → C/C(=C(\[O-])O)P(C)C: 74 ± 2, 203 ± 2
O=C([O-])C(CO)c1ccc(Cl)cc1 → [O-]/C(O)=C(/CO)c1ccc(Cl)cc1: 62 ± 4, 221 ± 4
CC(Oc1ccccc1)C(=O)[O-] → C/C(Oc1ccccc1)=C(/[O-])O: 114 ± 2, 224 ± 2
CC(C)C(C)C(=O)[O-] → C/C(=C(\[O-])O)C(C)C: 107 ± 2, 235 ± 2
C=C(NNC)C(C)CS → CN/N=C(/C)C(C)CS: -43 ± 3, 239 ± 3
CCC(C)C(=O)[O-] → CC/C(C)=C(/[O-])O: 108 ± 1, 239 ± 1
CC(C)=NC(C)Br → C=C(C)NC(C)Br: 0 ± 2, 267 ± 2
C=NC(=N)C(C)C → C=[NH+]C([NH-])=C(C)C: 167 ± 9, 267 ± 2
CC(=O)C(C)N1CC1 → C=C(O)C(C)N1CC1: 38 ± 2, 290 ± 2
CC/N=C(/OC)C(C)=O → C=C(O)/C(=N\CC)OC: 39 ± 3, 296 ± 3
CC1=CC(C)(F)N1C → C=C1[CH-]C(C)(F)[NH+]1C: 161 ± 2, 300 ± 2
O=CCCC(=O)[O-] → O=C([O-])C/C=C/O: 57 ± 1, 302 ± 1